Reactions found by calculation (gas phase, electronic energies; relative to the pair in contact; machine-learned potential, ±0.6 kcal/mol)

O=C1OC([O-])=[CH:1]C1=[NH:2].[FH:3] → O=C1OC([O-])=C([NH2:2])[CH:1]1[F:3] (addition): broken H4–F3; formed C1–F3, N2–H4; ΔE = +34.1 kcal/mol   activation energy 38.5 kcal/mol